Calculated relative energies of isomers, kJ/mol (gas phase, no zero-point energy; best shapes found; ±2 kJ/mol)

Cc1ccc[nH]c1=O < C=C(C)/C=C\N=C=O < C[C@@]12C[C@@H]1C=NC2=O < C[C@@]12C[C@@H]1[C]NC2=O < CC1=CC1CN=C=O
0, 130, 143, 260, 266

C[C@@H]1C(=C=O)[Si@@H]1C < CC1=C(C=O)[SiH]1C < C[SiH2]C(C)=C=C=O < CC1=C=C(O)C[SiH2]1 < CC1=C=C(O)[SiH]1C < CC1=C([C]O)[SiH]1C
0, 24, 36, 121, 201, 229

N=CC(=N)C#CC=C=S < N=CC1=C=C=CC(=S)N1 < N=CC1=NC/1=C/C=C=S
0, 28, 83

NCC/C=N/C1=CCCC1=O < N[C@@H]1C[C@H]1/N=C1\CCCC1=O < C/C=C\C(=C=O)/N=C/CCN
0, 63, 133

CC1(C)C(=O)OC1F < C=C(C)C(=O)OCF < CC1(CCF)OC1=O < C=C1CC1(O)OCF
0, 21, 98, 226

CB1OCNC(F)=C1C=O < CC1OB2OCNC(F)=C21 < C=N/C(F)=C(/C=O)B(C)O < CB1[OH+]CN=C(F)/C1=C\[O-]
0, 31, 49, 181